Computed barriers and reaction energies (gas phase, no zero-point energy; reactants and products apart; closed-shell steps only; from a machine-learned potential)

C[C:3](O)=[O:4].C[O:1][CH3:2] → C[O:1][C:3](C)(O)[O:4][CH3:2] (two become one): broken O1–C2; formed O1–C3, C2–O4; Ea = 73.5 ± 0.3 kcal/mol; reaction energy 1.8 ± 0.3 kcal/mol

CC(=O)[OH:3].C[O:1][CH3:2] → CC(=O)[O:3][CH3:2].C[OH:1] (exchange): broken O1–C2, O3–H4; formed O1–H4, C2–O3; Ea = 77.2 ± 0.3 kcal/mol; reaction energy 0.9 ± 0.3 kcal/mol

CO[CH3:1].C[C:2](=O)[OH:3] → CO[CH2:1][C:2](C)=O.[OH2:3] (exchange): broken C1–H4, C2–O3; formed C1–C2, H4–O3; Ea = 82.0 ± 0.3 kcal/mol; reaction energy 9.0 ± 0.3 kcal/mol

CO[CH3:1].C[C:2](O)=[O:3] → CO[CH2:1][C:2](C)(O)[OH:3] (addition): broken C1–H4; formed C1–C2, H4–O3; Ea = 82.8 ± 0.3 kcal/mol; reaction energy -1.1 ± 0.3 kcal/mol

CO[CH3:1].C[C:2](O)=[O:3] → CO[CH2:1][O:3][CH:2](C)O (addition): broken C1–H4; formed C1–O3, H4–C2; Ea = 87.6 ± 0.3 kcal/mol; reaction energy 6.6 ± 0.3 kcal/mol


CC/N=C(\Br)[N:1]([CH3:2])[NH2:3] → CC/N=C(\Br)[N:1]=[CH2:2].[NH3:3] (loss of ammonia): broken N1–N3, C2–H4; formed N3–H4; Ea = 69.8 ± 0.6 kcal/mol; reaction energy -3.5 ± 0.6 kcal/mol

CN(N)/C(Br)=[N:3]/[CH2:2][CH3:1] → CN(N)C(Br)=[NH:3].[CH2:1]=[CH2:2] (loss of ethylene): broken C1–H4, C2–N3; formed N3–H4; Ea = 76.8 ± 0.6 kcal/mol; reaction energy 21.5 ± 0.6 kcal/mol

CC/N=[C:1](\[Br:2])[N:3](N)[CH3:4] → CCN=[C:1]=[N:3]N.[Br:2][CH3:4] (loss of bromomethane): broken C1–Br2, N3–C4; formed Br2–C4; Ea = 81.0 ± 0.6 kcal/mol; reaction energy 24.0 ± 0.6 kcal/mol


N#CC[CH2:3][O:2][CH2:1][Cl:4] → N#CC[CH2:3][Cl:4].[CH2:1]=[O:2] (loss of formaldehyde): broken C1–Cl4, O2–C3; formed C3–Cl4; Ea = 79.9 ± 0.5 kcal/mol; reaction energy 13.2 ± 0.5 kcal/mol

N#CC[CH2:3][O:2][CH2:1]Cl → Cl[CH3:1].N#CC[CH:3]=[O:2] (loss of chloromethane): broken C1–O2, C3–H4; formed C1–H4; Ea = 87.4 ± 0.5 kcal/mol; reaction energy 9.1 ± 0.5 kcal/mol

ClCOC[CH2:1]C#[N:2] → ClCOC[CH:1]=C=[NH:2] (rearrangement): broken C1–H3; formed N2–H3; Ea = 97.2 ± 0.5 kcal/mol; reaction energy 26.5 ± 0.5 kcal/mol

N#[C:3][CH2:2][CH2:1]OCCl → N#[C:3][CH:1](OCCl)[CH3:2] (rearrangement): broken C1–H4, C2–C3; formed C1–C3, C2–H4; Ea = 108.0 ± 0.5 kcal/mol; reaction energy 0.4 ± 0.5 kcal/mol


CNSC(=[O:1])[OH:2].N=C(O)[C:3](N)=[O:4] → CNSC([O:1][C:3](N)(C(=N)O)[OH:4])=[O:2] (addition): broken O2–H5; formed O1–C3, H5–O4; Ea = 16.0 ± 0.8 kcal/mol; reaction energy 7.6 ± 0.8 kcal/mol